Computed reactions and barriers (gas phase, no zero-point energy; reactants and products apart; machine-learned potential)

C/[CH:1]=N/[CH2:2]SN.C1CO[C:4](=[NH:3])N1>>C[C@H:1](/N=[CH:2]/SN)[NH:3][C@H:4]1NCCO1
broken C2–H5; formed C1–N3, H5–C4
reaction energy -2.9 ± 0.8 kcal/mol, Ea = 51.4 ± 0.8 kcal/mol

C[N:1](C#[C:3]CC[SiH3])[OH:2]>>C[N:1]=C=[C:3](CC[SiH3])[OH:2]
broken N1–O2; formed O2–C3
reaction energy -42.7 ± 0.6 kcal/mol, Ea = 47.2 ± 2.1 kcal/mol

CN(O)C#[C:1]CC[SiH3:2]>>CN(O)[C][CH:1]1CC[SiH2:2]1
broken Si2–H3; formed C1–Si2, C1–H3
reaction energy -1.0 ± 0.6 kcal/mol, Ea = 47.4 ± 0.7 kcal/mol

C[N:1](C#C[CH2:3]C[SiH3])[OH:2]>>C[N:1]=C=C=[CH:3]C[SiH3].[OH2:2]
broken N1–O2, C3–H4; formed O2–H4
reaction energy -24.9 ± 0.6 kcal/mol, Ea = 61.4 ± 0.6 kcal/mol

O=[C:1]1[CH:2]2[NH:3][P:4]12>>O=[C:1]=[P:4][CH:2]=[NH:3]
broken C1–C2, N3–P4
reaction energy -22.1 ± 0.4 kcal/mol, Ea = 25.0 ± 0.3 kcal/mol

O=[C:1]1[CH:2]2[NH:3][P:4]12>>O=[C:1]=[CH:2][P:4]=[NH:3]
broken C1–P4, C2–N3
reaction energy -27.5 ± 0.3 kcal/mol, Ea = 40.9 ± 2.0 kcal/mol

O=[C:1]1[CH:2]2N[P:3]12>>N1[CH:2]=[P:3]1.[O+]#[C-:1]
broken C1–C2, C1–P3
reaction energy 15.8 ± 0.4 kcal/mol, Ea = 48.7 ± 2.0 kcal/mol

ClC1=[N:1][C@@H](Cl)[C@H:2]2C[C@@H:3]12>>ClC1=[CH:3]C[C@@H:2]2[C@H](Cl)[N:1]12
broken C2–C3; formed N1–C2
reaction energy 15.4 ± 0.6 kcal/mol, Ea = 51.4 ± 2.1 kcal/mol

ClC1=N[C@@H:1]([Cl:2])[C@H:3]2C[C@@H:4]12>>ClC1=[CH:4]C[CH:3]([Cl:2])[CH:1]=N1
broken C1–Cl2, C3–C4; formed Cl2–C3
reaction energy -5.2 ± 0.6 kcal/mol, Ea = 52.5 ± 0.6 kcal/mol

ClC1=N[C@@H:1]([Cl:2])[C@H]2[CH2:3][C@@H:4]12>>ClC1=[CH:4]C([CH2:3][Cl:2])[CH:1]=N1
broken C1–Cl2, C3–C4; formed Cl2–C3
reaction energy -4.6 ± 0.6 kcal/mol, Ea = 54.8 ± 0.6 kcal/mol

ClC1=N[C@H:1](Cl)[C@@H:2]2C[C@H:3]12>>ClC1=[CH:3]C[CH2:2][C:1](Cl)=N1
broken C1–H4, C2–C3; formed C2–H4
reaction energy -10.1 ± 0.6 kcal/mol, Ea = 61.1 ± 0.6 kcal/mol

ClC1=[N:1][C@@H:2](Cl)[C@H:3]2C[C@@H:4]12>>ClC1=[CH:4]C[CH:3]=[C:2](Cl)[NH:1]1
broken C2–H5, C3–C4; formed N1–H5
reaction energy -7.4 ± 0.6 kcal/mol, Ea = 70.1 ± 0.6 kcal/mol

ClC1=[N:1][C@@H](Cl)[C@H:2]2[CH2:3][C@@H:4]12>>ClC1=[CH:4][CH:3]=[CH:2]C(Cl)[NH:1]1
broken C2–C4, C3–H5; formed N1–H5
reaction energy -14.1 ± 0.6 kcal/mol, Ea = 79.6 ± 0.7 kcal/mol

CC(=S)C1=C[CH2:1][O:2][CH2:3][O:4]1>>CC(=S)C(C=[CH2:1])=[O:4].[O:2]=[CH2:3]
broken C1–O2, C3–O4
reaction energy 20.0 ± 0.6 kcal/mol, Ea = 36.9 ± 0.6 kcal/mol

CC(=S)C1=[CH:1]CO[CH2:2]O1>>C/C([S-])=C1/[O+]=[CH:2]OC[CH2:1]1
broken C2–H3; formed C1–H3
reaction energy 31.9 ± 0.6 kcal/mol, Ea = 54.0 ± 0.7 kcal/mol

C1=C(C([CH3:1])=[S:2])OCOC1>>C1=C(C(=[CH2:1])[SH:2])OCOC1
broken C1–H3; formed S2–H3
reaction energy 4.0 ± 0.6 kcal/mol, Ea = 59.0 ± 0.6 kcal/mol

C[C:1]12C[C:2]1=N[O:3][NH:4]2>>C[C:1](C[C:2]#[N+][O-:3])=[NH:4]
broken C1–C2, O3–N4
reaction energy -66.6 ± 0.5 kcal/mol, Ea = 2.5 ± 0.5 kcal/mol

C[C:1]12C[C:2]1=[N:3][O:4]N2>>C/[C:1](C[C:2]#[N:3])=[NH+]\[O-:4]
broken C1–C2, N3–O4
reaction energy -81.3 ± 0.5 kcal/mol, Ea = 3.0 ± 0.5 kcal/mol